Computed reactions, easiest found (electronic energies, gas phase; reactants and products apart; closed-shell steps only)

product, barrier, reaction energy (kJ/mol)

C=C=NC(N)N
CC#N.N=CN	67 ± 2	-75 ± 2
C=C1[N-]C(N)[NH2+]1	158 ± 2	134 ± 2  (ring closure (ring of 4))
C=C=NC=N.N	241 ± 2	60 ± 2  (loss of ammonia)


O=C=C=CC1=NCCC1Br
O=C=C1C=C2C(Br)CCN12	197 ± 3	102 ± 3  (ring closure (ring of 4))
Br.O=C=C=CC1=NCC=C1	216 ± 3	65 ± 3  (loss of hydrogen bromide)
O=C=C=C=C1NCCC1Br	285 ± 9	61 ± 3  ([1,3] hydrogen shift)
O=C=C/C=C1\N=CCC1Br	305 ± 3	-79 ± 3  ([1,5] hydrogen shift)


NC(=O)COP(=O)(O)OP(=O)(O)O
NC(=O)COP(=O)([O-])O[P+](O)(O)O	74 ± 4	72 ± 4  ([1,5] hydrogen shift)


N=C1CC=COC1Cl
N=C1C[C@@H](C=O)[C@@H]1Cl	229 ± 9	37 ± 2  ([1,3] shift of a group)
C=CC=O.N=C=CCl	284 ± 2	178 ± 2  (retro-[4+2] cycloaddition)
C=CCC(=N)C(=O)Cl	407 ± 2	-8 ± 2
N#CC/C=C\OCCl	419 ± 3	37 ± 2
C/C=C\OC(Cl)C#N	430 ± 2	63 ± 2


N/N=C/C1=COCC1
N/N=C/C1(C=O)CC1	225 ± 9	37 ± 2  ([1,3] shift of a group)
C=C/C(C=O)=C\NN	260 ± 2	26 ± 2
N.N#CC1=COCC1	263 ± 2	-72 ± 2  (loss of ammonia)
N/N=C/C1=C[OH+]C[CH-]1	367 ± 2	329 ± 2  (hydrogen shift)
N=N/C=C1\CCOC1	378 ± 2	44 ± 2  ([1,5] hydrogen shift)


C=CC(CC)CCl
C/C=C/CCl.C=C	249 ± 2	103 ± 2  (loss of ethylene)
C=CC(=C)CC.Cl	250 ± 2	57 ± 2  (loss of hydrogen chloride)
C/C=C\CCl.C=C	256 ± 2	109 ± 2  (loss of ethylene)
CC[C@@H]1[C@@H](C)[C@@H]1Cl	334 ± 9	22 ± 2
C[C@@H]1CC[C@H]1CCl	413 ± 2	5 ± 2
ClCC1CCCC1	433 ± 2	-66 ± 2
C=C/C=C\C.CCl	477 ± 2	87 ± 2  (loss of chloromethane)


CN[C@@H]1O[C@@](C)(S)C[SiH2]1
CNC(O)[SiH2]CC(C)=S	152 ± 3	24 ± 3
C=C(S)C[SiH2]C(O)NC	274 ± 3	49 ± 3
CN/C=[SiH]/CC(C)(O)S	282 ± 3	103 ± 3
CNC1OC(C)(C)S[SiH2]1	299 ± 3	-74 ± 3
CNC(O)[SiH2]/C=C(/C)S	325 ± 3	42 ± 3


CC1=C(O)CC1=O
C=C(O)C(C)=C=O	115 ± 1	16 ± 1  (ring opening)
CC1C(=O)CC1=O	292 ± 1	-11 ± 1
C=C1[C@]2(O)C[C@]12O	294 ± 1	226 ± 1
CC(=O)C(C)=C=O	301 ± 2	-50 ± 1


O=P(O)(O)OP(=O)(O)OCc1ccco1
O=P([O-])(O)O[P+](O)(O)OCc1ccco1	43 ± 4	39 ± 4  ([1,5] hydrogen shift)
O=P(O)(O)OP12(O)OCC13C=CC(O3)O2	318 ± 4	253 ± 4


C/C=N/N1CS1
CC1N=NCS1	102 ± 2	-119 ± 2  ([1,3] shift of a group)
C=C/N=N/CS	231 ± 2	-32 ± 2


C=C(N)C(N)C(C)(C)O
C/C(N)=C\N.CC(C)=O	157 ± 3	55 ± 3  (loss of acetone)
C=C(C)C(N)C(=C)N.O	287 ± 3	70 ± 3  (loss of water)
C=C(N)CN.CC(C)=O	350 ± 3	50 ± 3  (loss of acetone)
C.C=C(N)C(N)C(C)=O	356 ± 3	27 ± 3  (loss of methane)


C/C(F)=C\Br.C=C1C=NC1C
C=C(F)[C@@H](Br)[C@@H]1N[C@@H](C)C1=C	118 ± 3	-90 ± 3  (addition)
C=C(F)[C@@H](Br)[C@@]1(C)C=N[C@@H]1C	149 ± 3	-112 ± 3  (addition)
C=C1C(C)=N[C@@H]1[C@](C)(F)CBr	154 ± 3	-146 ± 3  (addition)